Lowest calculated barriers found (gas phase, electronic energies; relative to separate molecules; from a machine-learned potential, ±0.03 eV)

reaction, barrier, reaction energy (eV)
NN.O=C1C=C([SiH3])C(=O)N1>>NN[C@@H]1C(=O)NC(=O)[C@H]1[SiH3],1.42,-0.97
NN.O=C1C=C([SiH3])C(=O)N1>>NNC1(O)C=C([SiH3])C(=O)N1,1.57,-0.20
NN.O=C1C=C([SiH3])C(=O)N1>>C=C([SiH3])C(=O)NC(=O)NN,2.95,-0.31
NN.O=C1C=C([SiH3])C(=O)N1>>NNC1C(=O)NC(O)=C1[SiH3],2.97,-0.12
NN.O=C1C=C([SiH3])C(=O)N1>>NNC1([SiH3])C=C(O)NC1=O,3.17,0.15